Calculated reactions and barriers (gas phase, no zero-point energy; products apart; machine-learned potential, ±3 kJ/mol)

COCCC(/C=C(/CF)[OH:2])=[O:1] → COCC/C(=C/C(CF)=[O:2])[OH:1] ([1,5] hydrogen shift): broken O2–H3; formed O1–H3; reaction energy -2 kJ/mol, activation energy 12 kJ/mol

COC[CH2:1][C:2](=O)/C=C(/CF)[OH:3] → COC[CH3:1].O=[C:2]=CC(CF)=[O:3] (fragmentation): broken C1–C2, O3–H4; formed C1–H4; reaction energy 101 kJ/mol, activation energy 288 kJ/mol

COC[CH2:1]C(/C=C(\O)CF)=[O:2] → COC/[CH:1]=C(/C=C(\O)CF)[OH:2] ([1,3] hydrogen shift): broken C1–H3; formed O2–H3; reaction energy 52 kJ/mol, activation energy 294 kJ/mol

COCCC(=O)/C=[C:1](\[OH:2])[CH2:3]F → COCCC(=O)C=[C:1]=[O:2].F[CH3:3] (loss of fluoromethane): broken C1–C3, O2–H4; formed C3–H4; reaction energy 107 kJ/mol, activation energy 486 kJ/mol